Isomers, calculated energies in kcal/mol (gas phase, no zero-point energy; best shapes found)

| isomer | energy |
|---|---|
| CC(=N)/C(C#CO)=C(\C)O | 0.0 |
| C=C(N)C(=C=CO)C(=C)O | 2.8 ± 0.7 |
| C=C(O)/C(C#CO)=C(/C)N | 4.3 ± 0.7 |

---

| isomer | energy |
|---|---|
| ONCC1=CCN=CO1 | 0.0 |
| ONCC1=CC=NCO1 | 2.0 ± 0.6 |
| N=C/C=C(\C=O)CNO | 6.4 ± 0.7 |
| ONC[C@@]12C=CN[C@@H]1O2 | 14.0 ± 0.6 |

---

| isomer | energy |
|---|---|
| CC1CC(O)=C(C(N)=O)CO1 | 0.0 |
| C=C(C(N)=O)C(O)CC(C)=O | 9.8 ± 0.8 |
| CC(=O)CC(O)C(=C=O)CN | 36.0 ± 0.8 |

---

| isomer | energy |
|---|---|
| CS[C@@H]1C(=O)OC[C@H]1c1ccco1 | 0.0 |
| CSC1C(=O)OC/C1=C1\C=CCO1 | 13.4 ± 0.9 |
| CS[C@H](C=O)[C@@H](C=O)c1ccco1 | 23.3 ± 0.9 |
| CSC(=C=O)C(CO)c1ccco1 | 28.9 ± 0.9 |
| O=C1OC[C@@H]2[C@@H]1SC[C@H]1C=C[C@H]2O1 | 62.8 ± 0.9 |

---

| isomer | energy |
|---|---|
| C/C=C/CC=S | 0.0 |
| C/C=C\CC=S | 1.0 ± 0.5 |
| C[C@@H]1[C@@H]2C[C@H]1S2 | 22.9 ± 0.5 |

---

| isomer | energy |
|---|---|
| C=CC(=O)CC(C)(C)OC | 0.0 |
| C=C(O)/C=C/C(C)(C)OC | 6.5 ± 0.4 |
| COC(C)(C)CC1CC1=O | 22.9 ± 0.4 |
| C=C1OC1CC(C)(C)OC | 29.9 ± 0.4 |